Lowest calculated barriers found (gas phase, no zero-point energy; relative to separate molecules; products apart, ions in contact; closed-shell steps only; from a machine-learned potential)

**C=C[SiH2]NC1OCC(=S)C1=C**

| product | barrier (kJ/mol) | reaction energy (kJ/mol) |
|---|---|---|
| C1O[C@@H]2N[SiH2][C@H]3CCC2=C1S3 | 101 ± 3 | -86 ± 3 |
| C=C[Si@@H]1N[C@@H]2OCC(=C2C)S1 | 159 ± 3 | -26 ± 3 |
| C=C[SiH2]/N=C/C(=C)C(=S)CO | 240 ± 3 | 49 ± 3 |
| C=C[SiH2]NC(=O)C(=C)C(=C)S | 289 ± 3 | -63 ± 3 |

* * *

**CCN(CC)CC(O)Cl**

| product | barrier (kJ/mol) | reaction energy (kJ/mol) |
|---|---|---|
| CCN(CC)CC=O.Cl | 153 ± 3 | 61 ± 3 |
| CCN(/C=C/O)CC.Cl | 197 ± 3 | 92 ± 3 |
| CC[NH+](CC)C[C]O.[Cl-] | 266 ± 3 | 213 ± 3 |
| C=C.CCNCC(O)Cl | 310 ± 3 | 80 ± 3 |
| CCN(/C=C/Cl)CC.O | 339 ± 3 | 63 ± 3 |
| CCN(C)CC.O=CCl | 370 ± 3 | 65 ± 3 |

* * *

**C=CC/N=C(\C)Cl**

| product | barrier (kJ/mol) | reaction energy (kJ/mol) |
|---|---|---|
| C=C(Cl)N1CC1C | 199 ± 2 | 64 ± 2 |
| C#C.C=NC(C)Cl | 310 ± 2 | 168 ± 2 |

* * *

**C=CCC(Cl)C(=O)Cl**

| product | barrier (kJ/mol) | reaction energy (kJ/mol) |
|---|---|---|
| C=CCO/C(Cl)=C/Cl | 208 ± 2 | 123 ± 2 |
| C=CCC(Cl)=C=O.Cl | 210 ± 2 | 137 ± 2 |
| C=CCO/C(Cl)=C\Cl | 211 ± 2 | 121 ± 2 |
| Cl.O=C1C=CCC1Cl | 232 ± 2 | 2 ± 2 |
| C=C/C=C/C(=O)Cl.Cl | 253 ± 2 | 35 ± 2 |
| Cl[C@@H]1C[C@H]2C[C@]1(Cl)O2 | 260 ± 2 | 70 ± 2 |
| C[C@@H]1C[C@@]1(Cl)C(=O)Cl | 275 ± 3 | 15 ± 2 |
| ClC1=C(Cl)OCCC1 | 279 ± 2 | 17 ± 2 |
| O[C@@]1(Cl)CC=C[C@@H]1Cl | 282 ± 2 | -12 ± 2 |
| O[C@@]1(Cl)CC=C[C@H]1Cl | 288 ± 2 | -23 ± 2 |
| CC1CC(Cl)=C(Cl)O1 | 290 ± 2 | 24 ± 2 |
| C=CC/C(Cl)=C(\O)Cl | 321 ± 2 | 74 ± 2 |
| Cl[C@@H]1C=CCO[C@H]1Cl | 345 ± 2 | 12 ± 2 |
| C=C/C=C\Cl.O=CCl | 364 ± 9 | 99 ± 2 |

* * *

**C#CC/C=C(/C)[O-]**

| product | barrier (kJ/mol) | reaction energy (kJ/mol) |
|---|---|---|
| [CH-]=C1CC=C(C)O1 | 91 ± 1 | 86 ± 2 |
| CC1=CC[C-]=CO1 | 99 ± 1 | 78 ± 1 |
| [CH-]=C=C/C=C(/C)O | 104 ± 1 | 70 ± 1 |
| [C-]#CC/C=C(/C)O | 131 ± 1 | 62 ± 1 |
| C#CC/C=C(/[CH2-])O | 213 ± 1 | 139 ± 1 |
| C=C([O-])C1CC1=C | 219 ± 1 | 27 ± 1 |

* * *

**CC#CCC#N.CN1[SiH2]C1=O**

| product | barrier (kJ/mol) | reaction energy (kJ/mol) |
|---|---|---|
| CC#CC/C=N/[SiH]1C(=O)N1C | 109 ± 3 | -113 ± 3 |
| C=C=C(CC#N)OC1[SiH2]N1C | 239 ± 4 | 39 ± 3 |

* * *

**CCOCC(N)/C=C/N**

| product | barrier (kJ/mol) | reaction energy (kJ/mol) |
|---|---|---|
| CCOCC(N)CC=N | 298 ± 3 | -3 ± 3 |
| CCOC[C@@H]1C[C@H](N)N1 | 321 ± 3 | 38 ± 3 |
| CCO.N=CC/C=C/N | 366 ± 3 | 51 ± 3 |

* * *

**O=C(F)OC1(Br)CC=C1Cl**

| product | barrier (kJ/mol) | reaction energy (kJ/mol) |
|---|---|---|
| O=C(F)OC1CC(Br)=C1Cl | 159 ± 3 | -12 ± 3 |
| C=C/C(Cl)=C(/Br)OC(=O)F | 178 ± 3 | -6 ± 3 |
| ClC1=CC=C1Br.O=C(O)F | 263 ± 3 | 208 ± 3 |
| Br.O=C(F)OC1=CC=C1Cl | 285 ± 3 | 237 ± 3 |
| F[C@H]1O[C@]2(Br)C=C[C@]2(Cl)O1 | 318 ± 3 | 55 ± 3 |
| O[C@@]1(F)O[C@@]2(Br)C=C[C@@]12Cl | 326 ± 3 | 99 ± 3 |

* * *

**C#CPC(Cl)ON**

| product | barrier (kJ/mol) | reaction energy (kJ/mol) |
|---|---|---|
| C#C/P=C/ON.Cl | 152 ± 2 | 52 ± 2 |

* * *

**C=C(N)C[SiH](C)N**

| product | barrier (kJ/mol) | reaction energy (kJ/mol) |
|---|---|---|
| CC(=N)C[SiH](C)N | 262 ± 2 | -18 ± 2 |
| C[Si@@H]1C[C@H](N)CN1 | 394 ± 2 | 5 ± 2 |

* * *

**[O-]/C(=C\c1cccs1)COC(F)(F)F**

| product | barrier (kJ/mol) | reaction energy (kJ/mol) |
|---|---|---|
| O/C(=C/OC(F)(F)F)[CH-]c1cccs1 | 210 ± 4 | 117 ± 4 |

* * *

**CC1=C(C(=N)CO)N1**

| product | barrier (kJ/mol) | reaction energy (kJ/mol) |
|---|---|---|
| C[C-]1[NH2+]C12OCC2=N | 181 ± 2 | 121 ± 2 |
| C=O.CC1NC1=C=N | 219 ± 2 | 59 ± 2 |
| CC1N=C1C(=N)CO | 337 ± 9 | -107 ± 2 |